Computed reactions, easiest found (gas phase, no zero-point energy; relative to separate molecules; machine-learned potential, ±0.8 kcal/mol)

Reactant: C/C(F)=C\N.N=C[C@H]1C[C@H]1F
Product: C[C@@](F)(C=N)NC[C@H]1C[C@H]1F
Barrier: 29 kcal/mol
Reaction energy: -23 kcal/mol